Computed barriers and reaction energies (gas phase, no zero-point energy; relative to the pair in contact; products in contact; ±3 kJ/mol)

Brc1c[cH:1]ccn1.[O-][N+]([O-])=[CH2:2]>>O=[N+]([O-])[CH2:2][CH:1]1C=C[N-]C(Br)=C1
formed C1-C2
Ea = 59 kJ/mol; reaction energy 25 kJ/mol

Brc1cc[cH:1]cn1.[O-][N+]([O-])=[CH2:2]>>[O-]N([O-])[CH2:2][CH:1]1C=CC(Br)=[N+]=C1
formed C1-C2
Ea = 84 kJ/mol; reaction energy 67 kJ/mol

C=[N+]([O-])[O-:3].c1cc[c:1]([Br:2])nc1>>C=[N+]([O-])[O:3][c:1]1ccccn1.[Br-:2]
broken C1-Br2; formed C1-O3
Ea = 113 kJ/mol; reaction energy -83 kJ/mol

Brc1c[cH:1]ccn1.[O-][N+]([O-])=[CH2:2]>>Brc1c[c-:1]ccn1.O=[N+]([O-])[CH3:2]
broken C1-H3; formed H3-C2
Ea = 119 kJ/mol; reaction energy 112 kJ/mol

Brc1nccc[cH:1]1.[O-][N+]([O-])=[CH2:2]>>BrC1=[C:1]=CC=C[N-]1.O=[N+]([O-])[CH3:2]
broken C1-H3; formed H3-C2
Ea = 119 kJ/mol; reaction energy 104 kJ/mol